Lowest calculated barriers found (gas phase, electronic energies; reactants and products apart; closed-shell steps only)

**CC/N=C(/NC)OC(C)(C)C**

| product | reaction energy (eV) | barrier (eV) | kind |
|---|---|---|---|
| CCN/C(=N/C)OC(C)(C)C | 0.00 ± 0.03 | 2.10 ± 0.03 | [1,3] hydrogen shift |

**CC/C=C/C(C)C=N**

| product | reaction energy (eV) | barrier (eV) | kind |
|---|---|---|---|
| C/C=C\[C@H]1[C@@H](C)[C@H]1N | 0.49 ± 0.02 | 2.36 ± 0.02 |  |
| CC/C=C/C(C)=C/N | -0.21 ± 0.02 | 2.93 ± 0.02 | [1,3] hydrogen shift |
| CC/C=C/C(C)=C\N | -0.18 ± 0.02 | 2.98 ± 0.02 | [1,3] hydrogen shift |

**NC1CCC=C1O**

| product | reaction energy (eV) | barrier (eV) | kind |
|---|---|---|---|
| NC1CCCC1=O | -0.37 ± 0.02 | 2.88 ± 0.02 | [1,3] hydrogen shift |
| N.OC1=CCC=C1 | 0.63 ± 0.02 | 2.93 ± 0.02 | loss of ammonia |
| O[C@]12CCC[C@H]1N2 | 0.51 ± 0.02 | 3.35 ± 0.02 |  |
| N/C=C(/O)C1CC1 | 1.16 ± 0.02 | 3.74 ± 0.09 | [1,3] shift of a group |
| NCCCC=C=O | 0.68 ± 0.02 | 3.85 ± 0.02 |  |
| CC/C=C(/O)C=N | 0.38 ± 0.02 | 4.37 ± 0.02 |  |

**N/C=C1/CBNC=C1Br**

| product | reaction energy (eV) | barrier (eV) | kind |
|---|---|---|---|
| Br.N=CC1=C=CNBC1 | 2.51 ± 0.03 | 2.25 ± 0.03 | loss of hydrogen bromide |
| N=CC1=C(Br)CNBC1 | -0.04 ± 0.03 | 2.91 ± 0.03 | [1,5] hydrogen shift |
| [NH2+]=CC1=C(Br)CN[BH-]=C1 | 1.69 ± 0.09 | 2.91 ± 0.03 | hydrogen shift |
| BrC1=CNBCC12CN2 | 0.69 ± 0.03 | 3.18 ± 0.09 |  |
| N[C@H]1C2=C(Br)[C@@H]1NBC2 | 2.29 ± 0.03 | 3.21 ± 0.03 | ring closure (ring of 4) |
| NCC1=C(Br)C=NBC1 | 0.99 ± 0.03 | 3.69 ± 0.03 | [1,5] hydrogen shift |

**CC/C=N/CN[SiH2]O**

| product | reaction energy (eV) | barrier (eV) | kind |
|---|---|---|---|
| CCC1NCN[SiH2]O1 | -0.13 ± 0.02 | 1.55 ± 0.02 |  |
| C=NCCC.N=[SiH]O | 1.74 ± 0.02 | 2.60 ± 0.02 |  |
| C/C=C\NCN[SiH2]O | 0.15 ± 0.02 | 3.18 ± 0.02 | [1,3] hydrogen shift |

**CO[C@H](C)[C@@H](F)S**

| product | reaction energy (eV) | barrier (eV) | kind |
|---|---|---|---|
| COC(C)C=S.F | 0.57 ± 0.02 | 2.12 ± 0.02 | loss of hydrogen fluoride |
| CO/C(C)=C\S.F | 0.45 ± 0.02 | 2.55 ± 0.02 | loss of hydrogen fluoride |
| CS[C@H](F)[C@@H](C)O | -0.44 ± 0.02 | 2.93 ± 0.02 |  |
| C/C=C(\F)S.CO | 0.85 ± 0.02 | 3.16 ± 0.02 | loss of methanol |
| C=CC(F)S.CO | 0.88 ± 0.02 | 3.18 ± 0.02 | loss of methanol |
| CO/C(C)=C/F.S | 0.92 ± 0.02 | 3.35 ± 0.02 | loss of hydrogen sulfide |

**C#C/C=C\F.OC1=CC/1=N/P**

| product | reaction energy (eV) | barrier (eV) | kind |
|---|---|---|---|
| C#C[C@H]1[C@@H](F)[C@H]2C(O)=C2N1P | -0.07 ± 0.03 | 1.14 ± 0.03 | [4+2] cycloaddition |
| O[C@]12C=C=C[C@H](F)[C@H]1/C2=N/P | -0.99 ± 0.03 | 1.36 ± 0.03 | [4+2] cycloaddition |
| OC12C=C1N(P)C=C2/C=C\F | -1.14 ± 0.03 | 1.49 ± 0.04 | [4+2] cycloaddition |

**C=C1CSSN1.OC1N=CSN1**

| product | reaction energy (eV) | barrier (eV) | kind |
|---|---|---|---|
| O[C@H]1NS[C@@H](CC2=NSSC2)N1 | -1.34 ± 0.04 | 0.63 ± 0.04 | addition |
| CC1=NSSC1.N=CSNC=O | -0.85 ± 0.04 | 0.95 ± 0.04 |  |
| OC1NSCN1CC1=NSSC1 | -0.97 ± 0.04 | 1.50 ± 0.04 | addition |
| C=C1CSSN1/C=N\C(O)NS | -0.06 ± 0.04 | 1.86 ± 0.04 |  |